Lowest calculated barriers found (electronic energies, gas phase; products apart; closed-shell steps only)

reaction, barrier, reaction energy (kcal/mol)
C=C[C@@]1(C#N)C(C)=C[C@@]1(N)F>>C=C/C(C#N)=C(C)/C=C(/N)F,23.1 ± 0.8,-12.8 ± 0.8
C=C[C@@]1(C#N)C(C)=C[C@@]1(N)F>>C=C/C(C#N)=C(C)\C=C(/N)F,27.5 ± 0.8,-12.8 ± 0.8
C=C[C@@]1(C#N)C(C)=C[C@@]1(N)F>>C=C[C@]1(C#N)C(N)=C[C@]1(C)F,44.7 ± 0.8,-1.6 ± 0.8
C=C[C@@]1(C#N)C(C)=C[C@@]1(N)F>>C=C=CC(N)(F)/C(C#N)=C/C,57.2 ± 0.8,6.2 ± 0.8
C=C[C@@]1(C#N)C(C)=C[C@@]1(N)F>>C=CC(C#N)(C(=C)C)C(=N)F,80.6 ± 0.8,-3.4 ± 0.8
COC(C)P(C)C#CN>>C=COC.CP=C=CN,53.1 ± 0.6,20.3 ± 0.6
COC(C)P(C)C#CN>>C[C@@H]1OC[C@H]([C]N)P1C,57.0 ± 0.6,-0.3 ± 0.6
COC(C)P(C)C#CN>>C[C@@H]1OC[C@H](N)C#P1C,65.0 ± 2.1,30.0 ± 0.6
COC(C)P(C)C#CN>>COC(C)P(C)#CC=N,72.3 ± 0.6,31.9 ± 0.6
COC(C)P(C)C#CN>>COC(C)P(C)C=C=N,74.5 ± 0.7,-10.8 ± 0.6
NN1C[C@H]2C[C@@H]1C2>>NCC1CC=NC1,60.2 ± 2.1,-40.5 ± 0.5
NN1C[C@H]2C[C@@H]1C2>>C[C@H]1C[C@@H](N=N)C1,101.0 ± 0.6,-5.8 ± 0.5
Fc1ccc(C#[N+][B-](F)(F)F)cc1>>FB(F)/N=C(\F)c1ccc(F)cc1,40.0 ± 0.9,17.9 ± 0.9
C=C=C=C(CO)OCC>>C=CC#CCO.CC=O,47.9 ± 0.4,3.0 ± 0.4
C=C=C=C(CO)OCC>>C=CC#COCC.C=O,49.2 ± 0.4,23.6 ± 0.4
C=C=C=C(CO)OCC>>CC#C/C(=C/O)OCC,56.1 ± 0.4,-12.7 ± 0.4
C=C=C=C(CO)OCC>>CCOC1=C=C(C)OC1,65.8 ± 0.4,0.3 ± 0.4
C=C=C=C(CO)OCC>>C=C.C=C=C=C(O)CO,68.9 ± 0.4,19.9 ± 0.4
C=C=C=C(CO)OCC>>C=C=C=COCC.C=O,93.9 ± 0.4,22.1 ± 0.4
CCN1C(=O)CCC1C>>C=C.CC1CCC(O)=N1,65.1 ± 0.6,36.3 ± 0.6
CCN1C(=O)CCC1C>>CCOC1=NC(C)CC1,76.0 ± 0.6,18.4 ± 0.6
CCN1C(=O)CCC1C>>CCN1C(O)=CCC1C,78.5 ± 0.6,29.6 ± 0.6
CCN1C(=O)CCC1C>>C=CCC/C(O)=N/CC,79.6 ± 0.6,34.2 ± 0.6
CCN1C(=O)CCC1C>>CC[NH+]1C([O-])=CCC1C,84.9 ± 0.6,40.1 ± 0.6
CCN1C(=O)CCC1C>>C=C.CC1CCC(=O)N1,89.0 ± 0.6,24.7 ± 0.6
CCN1C(=O)CCC1C>>C/C=C/C/C(O)=N/CC,98.2 ± 0.7,32.2 ± 0.6
CCN1C(=O)CCC1C>>CC/N=C/CCC(C)=O,103.1 ± 0.6,27.9 ± 0.6
CCN1C(=O)CCC1C>>C=NC(C)CCC(C)=O,107.9 ± 0.6,29.5 ± 0.6
CC(C)(C)[S+]=C=NCC(N)=O>>C[S+]1[C]N(CC(N)=O)C1(C)C,131.8 ± 2.2,41.2 ± 0.8
CC1=C(O)C(F)C1>>C=C(C)/C(O)=C/F,33.3 ± 0.5,-5.1 ± 0.5
CC1=C(O)C(F)C1>>C=C1CC=C1O.F,61.5 ± 0.5,16.0 ± 0.5
CC1=C(O)C(F)C1>>CC(=C=O)CCF,79.4 ± 0.5,-7.3 ± 0.5
CC1=C(O)C(F)C1>>CC1=C(O)C=C1.F,80.3 ± 0.5,50.8 ± 0.5